Calculated relative energies of isomers, kcal/mol (electronic energies, gas phase; best shapes found; from a machine-learned potential)

| isomer | energy |
|---|---|
| C=C[Si@](C)(O)C[C@@H](C)N=O | 0.0 |
| C=C[Si@](C)(O)[C@@H](C)CN=O | 3.5 ± 0.7 |
| C=C[Si](C)([O-])[N+](=O)CCC | 20.1 ± 0.7 |

| isomer | energy |
|---|---|
| C=CCC(C)F | 0.0 |
| C=C(C)CCF | 1.8 ± 0.4 |
| C[C@@H]1C[C@H](F)C1 | 3.0 ± 0.4 |
| C[C@H]1C[C@H]1CF | 9.1 ± 0.4 |

| isomer | energy |
|---|---|
| C/C=C(/C=O)OC=S | 0.0 |
| C[C@H]1S[C@H]2O[C][C@@H]1O2 | 37.0 ± 0.6 |
| C[C@H]1S[C@@H]2OC=C1O2 | 38.6 ± 0.6 |

| isomer | energy |
|---|---|
| CC(C)=C(O)C#N | 0.0 |
| C=C(C)C(=O)C=N | 10.5 ± 0.5 |
| CC1CC(=N)C1=O | 12.8 ± 0.5 |
| CC1=C(O)[C]NC1 | 30.8 ± 0.5 |
| C=C(C)C(O)=C=N | 31.9 ± 0.5 |
| C=C(C)C1(O)C=N1 | 40.5 ± 0.5 |
| CC(C)=C([O-])C#[NH+] | 49.2 ± 0.6 |

| isomer | energy |
|---|---|
| C1=CC(Cc2ccccc2)C=CN1 | 0.0 |
| C1=NC[C@H]2[C@@H]1[C@H]2Cc1ccccc1 | 11.2 ± 0.9 |
| C=C1C=CC=C[C@H]1[C@@H]1C=CC=CN1 | 30.0 ± 0.9 |

| isomer | energy |
|---|---|
| C=CC#CC(=C=S)C1C=C1 | 0.0 |
| C=CC#CC#CSC1C=C1 | 10.2 ± 0.7 |
| C=C=C=C=C=CSC1C=C1 | 22.9 ± 0.7 |
| C(=C=C1C=C1)=CSC1C=C1 | 47.0 ± 0.7 |
| C1=C=CCC(SC2C=C2)=C=1 | 67.0 ± 0.8 |